Isomers by computed energy, eV (gas phase, electronic energies; best shapes found; machine-learned potential, ±0.03 eV)

CCC(=S)CC(=O)OC  0.00
C=C(CC)SC(=O)OC  0.10
C/C=C1\CC(O)(OC)S1  0.93